Easiest reactions found, calculated (gas phase, electronic energies; ±2 kcal/mol)

Reactant: NC(=O)[C@H]1C[C@H]1N=S
Product: N/C([O-])=C\CC=[N+]=S
Reaction energy: +14.7 kcal/mol
Barrier: 20.1 kcal/mol

Reactant: NC(=O)[C@H]1C[C@H]1N=S
Product: NC(=O)C1CC=NS1
Reaction energy: -41.6 kcal/mol
Barrier: 23.8 kcal/mol

Reactant: NC(=O)[C@H]1C[C@H]1N=S
Product: NC(=O)C1C=NSC1
Reaction energy: -39.9 kcal/mol
Barrier: 26.8 kcal/mol

Reactant: NC(=O)[C@H]1C[C@H]1N=S
Product: N=C(O)[C@H]1C[C@H]1N=S
Reaction energy: +12.4 kcal/mol
Barrier: 50.9 kcal/mol

Reactant: NC(=O)[C@H]1C[C@H]1N=S
Product: O=C1N[SH]=NC2CC12
Reaction energy: +20.2 kcal/mol
Barrier: 53.0 kcal/mol

Reactant: NC(=O)[C@H]1C[C@H]1N=S
Product: N/C(O)=C1\CC1N=S
Reaction energy: +33.7 kcal/mol
Barrier: 68.5 kcal/mol